Calculated reactions (gas phase, electronic energies; relative to the pair in contact; from a machine-learned potential, ±0.6 kcal/mol)

product, barrier (kcal/mol)

**C=COC(=O)CBr.[Cl-]**
C=COC(=O)CCl.[Br-]	7.5